Computed reactions, easiest found (gas phase, no zero-point energy; products apart; closed-shell steps only)

reactant: CC(=C=C1CC1)/N=C\O
product: C/C(C=C1CC1)=N/C=O
barrier: 19 ± 1 kcal/mol
reaction energy: -21 ± 1 kcal/mol

reactant: CC(=C=C1CC1)/N=C\O
product: CC1=NC(O)CCC#C1
barrier: 47 ± 2 kcal/mol
reaction energy: -8 ± 1 kcal/mol

reactant: CC(C)(F)/C=N/C=O
product: C[C@@]1(F)C[C@@H]1/N=C\O
barrier: 50 ± 1 kcal/mol
reaction energy: +20 ± 1 kcal/mol

reactant: CC(C)(F)/C=N/C=O
product: CO/C=N\C=C(\C)F
barrier: 87 ± 2 kcal/mol
reaction energy: +20 ± 1 kcal/mol

reactant: C/C=C1\CNC1=N
product: C/C=C1\CN=C1N
barrier: 60 ± 1 kcal/mol
reaction energy: 0 ± 1 kcal/mol

reactant: C/C=C1\CNC1=N
product: C=CC1=C([NH-])[NH2+]C1
barrier: 84 ± 1 kcal/mol
reaction energy: +36 ± 1 kcal/mol

reactant: C/C=C1\CNC1=N
product: C/C=C\CNC#N
barrier: 90 ± 1 kcal/mol
reaction energy: -6 ± 1 kcal/mol

reactant: C/C=C1\CNC1=N
product: CCC12CN1C2=N
barrier: 95 ± 1 kcal/mol
reaction energy: +30 ± 1 kcal/mol

reactant: C=CC1=C(C)C1C=O
product: C=C1/C(=C\C)C1C=O
barrier: 48 ± 1 kcal/mol
reaction energy: +3 ± 1 kcal/mol

reactant: C=CC1=C(C)C1C=O
product: C=CC1=CC1C.[C-]#[O+]
barrier: 52 ± 1 kcal/mol
reaction energy: +9 ± 1 kcal/mol

reactant: C=CC1=C(C)C1C=O
product: C=C[C@@]12C(=C)[C@@H]1[C@@H]2O
barrier: 56 ± 1 kcal/mol
reaction energy: +17 ± 1 kcal/mol

reactant: C=CC1=C(C)C1C=O
product: C/C=C1C(C)=C/1C=O
barrier: 66 ± 1 kcal/mol
reaction energy: +10 ± 1 kcal/mol

reactant: C=CC1=C(C)C1C=O
product: CC1=CC/1=C\CC=O
barrier: 66 ± 1 kcal/mol
reaction energy: +12 ± 1 kcal/mol

reactant: B/C=C/C1=C(C)C1
product: BC/C=C1/CC1=C
barrier: 47 ± 1 kcal/mol
reaction energy: +6 ± 1 kcal/mol

reactant: B/C=C/C1=C(C)C1
product: BC/C=C1C=C/1C
barrier: 92 ± 1 kcal/mol
reaction energy: +15 ± 1 kcal/mol

reactant: C=C=C([SiH3])N1CO1
product: C=C=C=NCO[SiH3]
barrier: 22 ± 2 kcal/mol
reaction energy: -58 ± 1 kcal/mol

reactant: C=C=C([SiH3])N1CO1
product: C=C/C([SiH3])=N\C=O
barrier: 23 ± 2 kcal/mol
reaction energy: -70 ± 1 kcal/mol

reactant: C=C=C([SiH3])N1CO1
product: C=C1OCN=C1[SiH3]
barrier: 27 ± 2 kcal/mol
reaction energy: -77 ± 1 kcal/mol

reactant: C=C=C([SiH3])N1CO1
product: C#C/C([SiH3])=N\CO
barrier: 33 ± 2 kcal/mol
reaction energy: -41 ± 1 kcal/mol

reactant: C=C/C=C(/CCl)OC
product: C=[O+][C-](/C=C\C)CCl
barrier: 47 ± 1 kcal/mol
reaction energy: +43 ± 1 kcal/mol

reactant: C=C/C=C(/CCl)OC
product: C=C(/C=C\CCl)OC
barrier: 51 ± 1 kcal/mol
reaction energy: -1 ± 1 kcal/mol

reactant: C=C/C=C(/CCl)OC
product: CC/C=C\C(=O)CCl
barrier: 55 ± 1 kcal/mol
reaction energy: -19 ± 1 kcal/mol

reactant: C=C/C=C(/CCl)OC
product: COC1(CCl)C=CC1
barrier: 56 ± 1 kcal/mol
reaction energy: +12 ± 1 kcal/mol

reactant: C=C/C=C(/CCl)OC
product: C/C=C/C(=C\Cl)OC
barrier: 88 ± 1 kcal/mol
reaction energy: -2 ± 1 kcal/mol

reactant: C=C/C=C(/CCl)OC
product: CC1C=C(CCl)OC1
barrier: 91 ± 1 kcal/mol
reaction energy: -19 ± 1 kcal/mol

reactant: C/C=C(\F)C(C)(CC)CBr
product: C=C.CC/C(F)=C(\C)CBr
barrier: 60 ± 1 kcal/mol
reaction energy: +26 ± 1 kcal/mol

reactant: C/C=C(\F)C(C)(CC)CBr
product: C/C=C(F)/C(C)=C/C.CBr
barrier: 82 ± 2 kcal/mol
reaction energy: +21 ± 1 kcal/mol

reactant: C/C=C(\F)C(C)(CC)CBr
product: C=C(CC)/C(F)=C/C.CBr
barrier: 108 ± 1 kcal/mol
reaction energy: +22 ± 1 kcal/mol